Calculated barriers for different R in [R]c1ccccn1 with hydrogen bromide (addition) (electronic energies, gas phase; relative to separate molecules; lowest routes found)

R = chloro: Br.Clc1ccccn1 → ClC1=CCC(Br)C=N1

barrier, reaction energy (eV)
amino: 2.29 ± 0.09, 0.70 ± 0.03
difluoromethyl: 2.31 ± 0.04, 0.55 ± 0.03
methylthio: 2.33 ± 0.03, 0.67 ± 0.03
chloro: 2.36 ± 0.03, 0.63 ± 0.03
methoxy: 2.37 ± 0.09, 0.82 ± 0.03